Lowest calculated barriers found (gas phase, electronic energies; reactants and products apart; closed-shell steps only; ±0.8 kcal/mol)

reactant: Fc1[nH]c[c-][nH+]1.SC1C=NC1
product: Fc1nc([C@H]2NC[C@@H]2S)c[nH]1
reaction energy: -76.1 kcal/mol
barrier: -2.1 kcal/mol

reactant: Fc1[nH]c[c-][nH+]1.SC1C=NC1
product: FC1=N[C]C(N2CC(S)C2)N1
reaction energy: -6.5 kcal/mol
barrier: 61.7 kcal/mol

reactant: C#CCC[C@H](O)[C@H](O)C(F)F
product: C#CCC/C=C(\O)C(F)F.O
reaction energy: 12.6 kcal/mol
barrier: 72.1 kcal/mol

reactant: C#CCC[C@H](O)[C@H](O)C(F)F
product: C#CC/C=C/C(O)C(F)F.O
reaction energy: 15.4 kcal/mol
barrier: 72.7 kcal/mol

reactant: C#CCC[C@H](O)[C@H](O)C(F)F
product: C#CCCC(O)/C(O)=C/F.F
reaction energy: 19.0 kcal/mol
barrier: 75.9 kcal/mol